Easiest reactions found, calculated (gas phase, electronic energies; products apart; closed-shell steps only)

reactant: CCc1cc(C)co1
product: CC=C=C/C(C)=C\O
barrier: 85 ± 1 kcal/mol
reaction energy: +36 ± 1 kcal/mol

reactant: CCc1cc(C)co1
product: C/C=C1/C=C(C)CO1
barrier: 88 ± 1 kcal/mol
reaction energy: +12 ± 1 kcal/mol

reactant: CCc1cc(C)co1
product: C/C=C\C=C(\C)C=O
barrier: 90 ± 1 kcal/mol
reaction energy: +16 ± 1 kcal/mol

---

reactant: C=C(O)NC/C(F)=C(/C)O
product: C=C(F)C(C)(O)CC(=N)O
barrier: 41 ± 1 kcal/mol
reaction energy: -20 ± 1 kcal/mol

---

reactant: C[SiH2][C@H](O[C@@H](C)F)C(C)C
product: C=COC([SiH2]C)C(C)C.F
barrier: 51 ± 1 kcal/mol
reaction energy: +22 ± 1 kcal/mol

reactant: C[SiH2][C@H](O[C@@H](C)F)C(C)C
product: CC(C)C[Si@@H](C)O[C@@H](C)F
barrier: 57 ± 1 kcal/mol
reaction energy: -44 ± 1 kcal/mol

reactant: C[SiH2][C@H](O[C@@H](C)F)C(C)C
product: CC(O)F.C[SiH2]C=C(C)C
barrier: 65 ± 1 kcal/mol
reaction energy: +9 ± 1 kcal/mol

---

reactant: CC1=C(C)OC(O)N1
product: C/C(O)=C(\C)NC=O
barrier: 28 ± 1 kcal/mol
reaction energy: -10 ± 1 kcal/mol

reactant: CC1=C(C)OC(O)N1
product: CC(=O)C(C)NC=O
barrier: 48 ± 1 kcal/mol
reaction energy: -18 ± 1 kcal/mol

reactant: CC1=C(C)OC(O)N1
product: CC(=O)C(C)/N=C/O
barrier: 68 ± 1 kcal/mol
reaction energy: -4 ± 1 kcal/mol

---

reactant: FC1C=CS1
product: F/C=C/C=S
barrier: 19 ± 1 kcal/mol
reaction energy: -7 ± 1 kcal/mol

reactant: FC1C=CS1
product: FC1=[S+][CH-]C1
barrier: 63 ± 1 kcal/mol
reaction energy: +40 ± 1 kcal/mol

reactant: FC1C=CS1
product: F[C@H]1[C@@H]2S[C@H]12
barrier: 83 ± 2 kcal/mol
reaction energy: +20 ± 1 kcal/mol

---

reactant: C1=COCC2CSCC=12
product: C#CC1=CCSC1.C=O
barrier: 37 ± 1 kcal/mol
reaction energy: +5 ± 1 kcal/mol

reactant: C1=COCC2CSCC=12
product: C=CCSCC#CC=O
barrier: 37 ± 1 kcal/mol
reaction energy: +1 ± 1 kcal/mol

reactant: C1=COCC2CSCC=12
product: C#C[C@H]1CSC[C@@H]1C=O
barrier: 50 ± 1 kcal/mol
reaction energy: -21 ± 1 kcal/mol

reactant: C1=COCC2CSCC=12
product: C=C=C1CSCC1C=O
barrier: 63 ± 1 kcal/mol
reaction energy: -22 ± 1 kcal/mol

---

reactant: CC=C=N[C@H](F)C[C@H]1C[C@@H]1O
product: CCC#N.O[C@H]1C[C@@H]1/C=C/F
barrier: 45 ± 1 kcal/mol
reaction energy: -2 ± 1 kcal/mol

reactant: CC=C=N[C@H](F)C[C@H]1C[C@@H]1O
product: CC=C=N/C=C/[C@H]1C[C@@H]1O.F
barrier: 60 ± 1 kcal/mol
reaction energy: +14 ± 1 kcal/mol

reactant: CC=C=N[C@H](F)C[C@H]1C[C@@H]1O
product: CC=C=NC(F)C/C=C/CO
barrier: 71 ± 1 kcal/mol
reaction energy: -5 ± 1 kcal/mol

reactant: CC=C=N[C@H](F)C[C@H]1C[C@@H]1O
product: CC=C=N[C@H](F)C[C@@H](C)C=O
barrier: 74 ± 1 kcal/mol
reaction energy: -18 ± 1 kcal/mol

reactant: CC=C=N[C@H](F)C[C@H]1C[C@@H]1O
product: CC=C=NC(F)CC1=CC1.O
barrier: 84 ± 1 kcal/mol
reaction energy: +36 ± 1 kcal/mol

reactant: CC=C=N[C@H](F)C[C@H]1C[C@@H]1O
product: CC=C=NC(F)CC1C=C1.O
barrier: 84 ± 1 kcal/mol
reaction energy: +38 ± 1 kcal/mol

---

reactant: CC(C)/C(N)=N/O
product: CC(C)/C(N)=[NH+]/[O-]
barrier: 54 ± 1 kcal/mol
reaction energy: +12 ± 1 kcal/mol

reactant: CC(C)/C(N)=N/O
product: CC(C)N=C=N.O
barrier: 56 ± 1 kcal/mol
reaction energy: -10 ± 1 kcal/mol

reactant: CC(C)/C(N)=N/O
product: CC(C)=C(N)NO
barrier: 68 ± 1 kcal/mol
reaction energy: +20 ± 1 kcal/mol

reactant: CC(C)/C(N)=N/O
product: CC(C)C(=N)NO
barrier: 73 ± 1 kcal/mol
reaction energy: +10 ± 1 kcal/mol

reactant: CC(C)/C(N)=N/O
product: CC(C)=C([NH3+])[N-]O
barrier: 82 ± 1 kcal/mol
reaction energy: +61 ± 1 kcal/mol

reactant: CC(C)/C(N)=N/O
product: C/C=C(\N)N(C)O
barrier: 95 ± 1 kcal/mol
reaction energy: +25 ± 1 kcal/mol